Loss of hydrogen fluoride: 4 computed examples (gas phase, electronic energies; products apart; closed-shell steps only; ±2 kJ/mol)

(reaction energy, barrier; kJ/mol)
C[C@H]1C(C(=O)F)[C@@H]1C>>C[C@H]1C(=C=O)[C@@H]1C.F  175  260
CC(CN)C(F)=C=C=N>>CC(C#CC#N)CN.F  -47  205
FC(Cl)=C=C1CN1>>ClC#CC1=NC1.F  43  218
NC=C=C(F)CF>>F.NC=C=C=CF  81  262